Computed reactions, easiest found (electronic energies, gas phase; reactants and products apart; closed-shell steps only; from a machine-learned potential, ±3 kJ/mol)

From CO.FC(F)C1C=CCC1

| product | barrier (kJ/mol) | reaction energy (kJ/mol) |
|---|---|---|
| CO[C@@H]1CC[C@H](C(F)F)C1 | 210 | -72 |
| CO[C@@H]1CC[C@@H](C(F)F)C1 | 215 | -68 |
| CO[C@@H]1CCC[C@H]1C(F)F | 227 | -66 |
| CC(F)(F)C1C=CCC1.O | 410 | -84 |
| CC1=CC(C(F)F)CC1.O | 416 | -77 |

From CNOCOC

| product | barrier (kJ/mol) | reaction energy (kJ/mol) |
|---|---|---|
| C=N.COCO | 252 | -74 |
| C=N.C=O.CO | 254 | 1 |
| C=O.CNOC | 332 | 72 |

From C/C=C1/[C@H](N)CC[C@@H]1F

| product | barrier (kJ/mol) | reaction energy (kJ/mol) |
|---|---|---|
| C/C=C1\C=CCC1N.F | 244 | 42 |
| C[C@H](F)C1=CCC[C@H]1N | 245 | -5 |
| C=CC1=CCCC1F.N | 305 | 49 |
| C/C=C1/C=CCC1F.N | 311 | 47 |
| C/C=C\C(F)CCC=N | 410 | 64 |
| C/C=C(/C=N)C(F)CC | 416 | 46 |